Computed reactions and their energies (gas phase, no zero-point energy; reactants and products apart; ±3 kJ/mol)

C=CN(C)C.CS(=O)CN=C=O
→ CN(C)CCC(=O)/N=C\S(C)=O: energy change -18 kJ/mol  (addition)
→ C=NC(CSC)N(C)C.O=C=O: energy change -163 kJ/mol
→ [CH2-][S+](CN=C=O)OCCN(C)C: energy change +81 kJ/mol  (addition)

C=CN(C)C.NC(=O)CN=C=O
→ CC(C(=O)/N=C\C(N)=O)N(C)C: energy change -28 kJ/mol  (addition)

CC(=O)O.O=C=NCC=O
→ CC(=O)OC(O)CN=C=O: energy change -56 kJ/mol  (addition)
→ CC(=O)OC(=O)NCC=O: energy change -55 kJ/mol  (addition)
→ CC(O)OC(=O)/N=C/C=O: energy change +43 kJ/mol  (addition)
→ CC(=O)OC=O.CN=C=O: energy change +16 kJ/mol